Computed reactions, easiest found (gas phase, no zero-point energy; ±0.4 kcal/mol)

Reactant: C#C/N=C\C
Product: C=C=NC=C
Barrier: 48.7 kcal/mol
Reaction energy: -8.6 kcal/mol